Computed reactions, easiest found (gas phase, electronic energies; relative to separate molecules; products apart, ions in contact; closed-shell steps only; machine-learned potential)

{"reactant": "[O-]CCC(Cl)CCl", "reactions_kcal_mol": [{"product": "OCC/C=C/Cl.[Cl-]", "barrier": 6.1, "reaction_energy": -28.2, "error": 0.5, "type": "loss of chloride"}, {"product": "ClC1CCOC1.[Cl-]", "barrier": 9.7, "reaction_energy": -39.1, "error": 0.5, "type": "loss of chloride"}, {"product": "C=CCCl.C=O.[Cl-]", "barrier": 15.2, "reaction_energy": -9.7, "error": 0.5}, {"product": "ClCC1CCO1.[Cl-]", "barrier": 16.0, "reaction_energy": -20.8, "error": 0.5, "type": "loss of chloride"}, {"product": "OCC[C-](Cl)CCl", "barrier": 19.9, "reaction_energy": 15.0, "error": 0.5, "type": "[1,4] hydrogen shift"}, {"product": "OC/C=C/CCl.[Cl-]", "barrier": 38.2, "reaction_energy": -31.6, "error": 0.5, "type": "loss of chloride"}]}

* * *

{"reactant": "CN1COC(=C=S)[SiH]1P", "reactions_kcal_mol": [{"product": "CN1CO[C@]2(C=S)P[Si@H]12", "barrier": 41.0, "reaction_energy": 4.5, "error": 2.1}, {"product": "CN(C=O)[SiH](P)C#CS", "barrier": 57.0, "reaction_energy": -20.9, "error": 0.8}]}

* * *

{"reactant": "CCCOCC(C)=N", "reactions_kcal_mol": [{"product": "C=C(C)N.CCC=O", "barrier": 56.7, "reaction_energy": 6.0, "error": 0.6}, {"product": "C=CC.CC(=N)CO", "barrier": 72.1, "reaction_energy": 13.3, "error": 0.6, "type": "loss of propene"}, {"product": "CC#N.[CH2-][OH+]CCC", "barrier": 77.2, "reaction_energy": 90.5, "error": 0.6}, {"product": "CC[C@H]1N[C@@H](C)CO1", "barrier": 80.2, "reaction_energy": -10.1, "error": 2.1}, {"product": "CCCO/C=C(\\C)N", "barrier": 85.9, "reaction_energy": 4.3, "error": 0.6, "type": "[1,3] hydrogen shift"}, {"product": "CC(=N)C=O.CCC", "barrier": 88.6, "reaction_energy": 4.2, "error": 0.6}, {"product": "C.CCCOCC#N", "barrier": 100.7, "reaction_energy": 7.4, "error": 0.6, "type": "loss of methane"}]}

* * *

{"reactant": "CN1C=CN1N=O.N=C(S)C(N)Cl", "reactions_kcal_mol": [{"product": "CN1[C@H](NC(=S)[C@H](N)Cl)CN1N=O", "barrier": 17.8, "reaction_energy": -39.6, "error": 1.0, "type": "addition"}]}

* * *

{"reactant": "CNCOPC1=CCO1", "reactions_kcal_mol": [{"product": "C=CC(=O)POCNC", "barrier": 29.2, "reaction_energy": -28.1, "error": 0.6, "type": "ring opening"}, {"product": "C=NC.OPC1=CCO1", "barrier": 40.7, "reaction_energy": 14.5, "error": 0.6}, {"product": "CNC=O.P=C1CCO1", "barrier": 49.1, "reaction_energy": -6.0, "error": 0.6}, {"product": "C#CPOCNC.C=O", "barrier": 69.9, "reaction_energy": 14.6, "error": 2.1, "type": "retro-[2+2] cycloaddition"}]}

* * *

{"reactant": "O=[N+]([O-])C(Cl)CC[O-]", "reactions_kcal_mol": [{"product": "[O-][N+]([O-])=C(Cl)CCO", "barrier": 2.2, "reaction_energy": -16.7, "error": 0.6, "type": "[1,4] hydrogen shift"}, {"product": "O=[N+]([O-])C1CCO1.[Cl-]", "barrier": 7.5, "reaction_energy": -26.0, "error": 0.6, "type": "loss of chloride"}, {"product": "C=C[N+](=O)[O-].C=O.[Cl-]", "barrier": 13.0, "reaction_energy": -17.4, "error": 0.6}, {"product": "C=CCl.C=O.O=N[O-]", "barrier": 21.7, "reaction_energy": -6.4, "error": 0.6}, {"product": "O=N[C@H](Cl)C[C@H]([O-])O", "barrier": 26.3, "reaction_energy": -23.7, "error": 2.1}, {"product": "O=[N+]([O-])/C=C/CO.[Cl-]", "barrier": 29.6, "reaction_energy": -40.9, "error": 0.6, "type": "loss of chloride"}]}

* * *

{"reactant": "CC[C@H](C(O)O)[C@@H](F)Cl", "reactions_kcal_mol": [{"product": "CC[C@H](C=O)[C@@H](F)Cl.O", "barrier": 46.4, "reaction_energy": 10.9, "error": 0.6, "type": "loss of water"}, {"product": "CC/C(=C/F)C(O)O.Cl", "barrier": 57.8, "reaction_energy": 20.2, "error": 0.6, "type": "loss of hydrogen chloride"}, {"product": "CCC(Cl)(CF)C(O)O", "barrier": 60.6, "reaction_energy": -1.9, "error": 0.7}, {"product": "CC/C(=C\\Cl)C(O)O.F", "barrier": 62.2, "reaction_energy": 12.6, "error": 0.6, "type": "loss of hydrogen fluoride"}, {"product": "CC/C(=C/O)C(F)Cl.O", "barrier": 71.0, "reaction_energy": 16.9, "error": 0.6, "type": "loss of water"}, {"product": "CCCC(F)Cl.O=CO", "barrier": 82.4, "reaction_energy": -0.5, "error": 0.6, "type": "loss of formic acid"}]}

* * *

{"reactant": "CC1=C(C=O)OO1", "reactions_kcal_mol": [{"product": "CC(=O)C1=COO1", "barrier": 24.8, "reaction_energy": 0.1, "error": 2.1, "type": "[1,5] shift of a group"}, {"product": "CC(=O)C(O)=C=O", "barrier": 33.9, "reaction_energy": -75.3, "error": 2.0}]}